Computed reactant, transition state and product (electronic energies, gas phase; ±2 kJ/mol)

C=C=C=C(P)SSC → C=C=CC(P)=S.C=S

Start (Å)
C -3.2 1.3 1.7
C -2.2 0.7 1.2
C -1.2 0.0 0.7
C -0.2 -0.6 0.2
P 1.3 -1.1 1.2
S -0.2 -1.0 -1.5
S 1.7 -1.3 -2.0
C 2.4 0.3 -2.1
H -3.3 1.5 2.7
H -4.0 1.7 1.0
H 1.2 -2.5 1.0
H 0.6 -1.1 2.4
H 3.4 0.2 -2.5
H 1.8 0.9 -2.9
H 2.4 0.8 -1.2

Saddle point (Å), 177 kJ/mol above the start
C -1.6 2.0 1.4
C -0.9 1.1 0.8
C -0.3 0.2 0.1
C -0.1 -1.2 0.0
P 0.6 -2.1 1.4
S -0.2 -1.9 -1.5
S 1.8 -1.1 -2.1
C 1.5 0.6 -2.0
H -1.3 2.4 2.3
H -2.5 2.4 0.9
H -0.1 -3.3 1.3
H -0.2 -1.6 2.4
H 2.2 1.2 -1.6
H 0.8 1.0 -2.8
H 0.5 0.6 -0.8

Product (Å), +80 kJ/mol from the start
C -0.3 1.7 1.8
C -0.7 0.9 0.8
C -1.0 0.2 -0.3
C -0.9 -1.3 -0.3
P -0.2 -2.1 1.3
S -1.1 -2.1 -1.6
S 2.4 -0.6 -1.6
C 2.0 0.9 -2.1
H 0.7 2.0 2.0
H -1.1 1.9 2.5
H -1.0 -3.3 1.1
H -1.1 -1.5 2.2
H 1.6 1.6 -1.5
H 2.2 1.2 -3.2
H -1.3 0.6 -1.2

Changing bonds at start, saddle and product (Å; atoms numbered as listed): S6–S7 2.03, 2.22, 3.79; C8–H15 1.09, 1.55, 3.44; C3–H15 4.12, 1.23, 1.08